Computed reactions, easiest found (gas phase, electronic energies; machine-learned potential, ±0.3 kcal/mol)

C=COCC(=C)C=C
* C=CC(=C)CCC=O, barrier 32.4 kcal/mol   ΔE -17.5 kcal/mol
* C=COCC1=CCC1, barrier 48.1 kcal/mol   ΔE +10.0 kcal/mol
* C=C1CO[C@@H]2CC[C@@H]12, barrier 86.5 kcal/mol   ΔE +16.7 kcal/mol